[R]C1CCCC1=O: computed barriers for 6 substituents R (gas phase, no zero-point energy; closed-shell steps only; lowest routes found; from a machine-learned potential, ±0.5 kcal/mol)

R = cyclopropyl: O=C1CCCC1C1CC1 → O=CCC/C=C/C1CC1

R,barrier / kcal/mol,reaction energy / kcal/mol
cyclobutyl,89.1,22.2
cyclopropyl,89.2,21.6
fluoro,89.4,19.9
chloromethyl,89.6,22.9
trimethylsilyl,90.3,24.4
trifluoromethyl,90.7,21.9